Easiest reactions found, calculated (gas phase, electronic energies; products apart; closed-shell steps only; from a machine-learned potential, ±2 kJ/mol)

reaction, reaction energy, barrier (kJ/mol)
CC/C(O)=N/C#CO >> CCC(=O)N=C=CO  -53  112
CC/C(O)=N/C#CO >> C/C=C(\O)NC#CO  70  299
CC1C(=N)CCN1O >> CC1N=CCC1=N.O  -102  246
CC1C(=N)CCN1O >> CC1=NCCC1=N.O  -125  291
CC1C(=N)CCN1O >> CCC(=N)C(C)N=O  75  435
CC1C(=N)CCN1O >> CCC(=N)CCN=O  77  437
CCOC(O)(O)C(C)O >> CCOC(=O)C(C)O.O  -6  164
CCOC(O)(O)C(C)O >> CC(O)C(=O)O.CCO  13  168
CCOC(O)(O)C(C)O >> C=CC(O)(O)OCC.O  85  314
CCOC(O)(O)C(C)O >> CCOC(O)(O)C(C)=O.[H][H]  101  380
ClC1N=CC(Br)=CN1 >> Brc1cncnc1.Cl  -29  49
ClC1N=CC(Br)=CN1 >> N=C/C(Br)=C\N=C/Cl  69  138
ClC1N=CC(Br)=CN1 >> ClC1=N[C@H]2[C@H](Br)[C@H]2N1  62  199
ClC1N=CC(Br)=CN1 >> ClC1=NC=C(Br)CN1  -1  250
ClC1N=CC(Br)=CN1 >> ClC1N2C=C(Br)CN12  202  294